Calculated barriers (electronic energies, gas phase; relative to separate molecules; closed-shell steps only)

Start: C=C1S[C@@]12CO[C@@H]2Cl

| product | barrier (kJ/mol) | kind |
|---|---|---|
| C=C1C(=S)COC1Cl | 256 ± 2 |  |
| C=C1SOC(Cl)C1=C | 273 ± 9 |  |
| C#C[C@@]1(S)CO[C@@H]1Cl | 308 ± 2 |  |

Start: C=C(C#C[C@@H](O)Br)[C@@H](C)S

| product | barrier (kJ/mol) | kind |
|---|---|---|
| CC(S)C(=C=C=CO)CBr | 173 ± 3 | [1,5] shift of a group |
| C[C@H]1SCC1=C=C[C@@H](O)Br | 204 ± 9 |  |
| C=C(/C=C(\Br)C=O)C(C)S | 292 ± 3 |  |

Start: C[BH2-]O/C(C)=[O+]\CCl

| product | barrier (kJ/mol) | kind |
|---|---|---|
| CBOC(C)(Cl)OC | 257 ± 2 |  |
| C[BH-]1OC(C)=[O+]C1Cl.[H][H] | 284 ± 2 | loss of hydrogen |

Start: CC/N=C(\C)SN(N)CC

| product | barrier (kJ/mol) | kind |
|---|---|---|
| CCN=N.CCNC(C)=S | 95 ± 3 |  |
| CC/N=C(\C)[NH2+]N([S-])CC | 201 ± 3 | [1,3] shift of a group |
| C=C.CC/N=C(\C)SNN | 322 ± 3 | loss of ethylene |
| CC/N=C(\C)CCN(N)S | 374 ± 3 |  |

Start: C#C/C(C#CCl)=C\N

| product | barrier (kJ/mol) | kind |
|---|---|---|
| C=C=C(C#CCl)C=N | 181 ± 2 | [1,5] hydrogen shift |

Start: C=CCN/C=C/C1CC1

| product | barrier (kJ/mol) | kind |
|---|---|---|
| C=CCC(C=N)C1CC1 | 159 ± 3 | [3,3] sigmatropic shift |
| C=C=C.N=CCC1CC1 | 287 ± 3 |  |
| CC1CN1/C=C/C1CC1 | 302 ± 3 |  |
| C=[C-]C[NH2+]/C=C/C1CC1 | 318 ± 3 | [1,3] hydrogen shift |
| C(=C1/CCCN1)/C1CC1 | 468 ± 3 |  |

Start: CC#C/C=C/O.CS[Si](C)(O)P

| product | barrier (kJ/mol) | kind |
|---|---|---|
| CC=C=C[C@@H](O)P[Si@@](C)(O)SC | 137 ± 4 | addition |
| CS[Si](C)(O)PC(C)=C=CCO | 179 ± 9 | addition |

Start: C=CNC(C=C)C=O

| product | barrier (kJ/mol) | kind |
|---|---|---|
| N=CCC/C=C\C=O | 167 ± 2 | [3,3] sigmatropic shift |
| N=CCC/C=C/C=O | 177 ± 3 | [3,3] sigmatropic shift |
| C=CC(C=O)/N=C\C | 265 ± 9 |  |
| C/C=C/C=O.C=C=N | 266 ± 3 |  |
| C=C=CC=O.CC=N | 271 ± 3 |  |
| C=C/N=C/C(C)C=O | 299 ± 3 |  |
| C=CN1[C@H](C)[C@@H]1C=O | 319 ± 2 |  |

Start: C=CNC(O)C=C

| product | barrier (kJ/mol) | kind |
|---|---|---|
| C=CC=O.CC=N | 148 ± 2 |  |
| N=CCC/C=C\O | 162 ± 2 | [3,3] sigmatropic shift |
| N=CCC/C=C/O | 187 ± 2 | [3,3] sigmatropic shift |
| C/C=C/O.C=C=N | 276 ± 2 |  |
| OC1CCCC=N1 | 285 ± 2 |  |
| C=CN1[C@H](C)[C@@H]1O | 298 ± 2 |  |

Start: [O-]C(/C=C/F)OO

| product | barrier (kJ/mol) | kind |
|---|---|---|
| O=CC(CF)O[O-] | 121 ± 2 |  |

Start: CNC(=O)C(C)C=O

| product | barrier (kJ/mol) | kind |
|---|---|---|
| C/C=C/O.CN=C=O | 182 ± 2 |  |
| C/N=C(/O)C(C)C=O | 200 ± 2 | [1,3] hydrogen shift |
| CN/C(O)=C(/C)C=O | 236 ± 2 | [1,3] hydrogen shift |
| C/N=C1\O[C@@H](O)[C@@H]1C | 267 ± 2 |  |
| CNC(=O)/C(C)=C/O | 288 ± 2 | [1,3] hydrogen shift |
| CCC=O.CN=C=O | 355 ± 2 |  |

Start: C#CN(C)CN.CCSPC

| product | barrier (kJ/mol) | kind |
|---|---|---|
| CCSP(C)/C=C\N(C)CN | 177 ± 9 | addition |
| C=C(CCSPC)N(C)CN | 292 ± 3 | addition |
| [CH-]=C(CCSPC)[NH+](C)CN | 342 ± 3 | addition |